Calculated reactions, lowest barriers found (gas phase, no zero-point energy; relative to separate molecules; from a machine-learned potential, ±3 kJ/mol)

Reactant: SCc1cccs1.c1ccncc1
Product: SCC1=C[C@@H]2[C@H](S1)[C@@H]1C=C[C@H]2N=C1
Barrier: 164 kJ/mol
Reaction energy: 50 kJ/mol

Reactant: SCc1cccs1.c1ccncc1
Product: SCC1=C[C@@H]2[C@H](S1)[C@H]1C=C[C@@H]2N=C1
Barrier: 167 kJ/mol
Reaction energy: 51 kJ/mol

Reactant: SCc1cccs1.c1ccncc1
Product: SC[C@@]12SC=C[C@@H]1[C@H]1C=C[C@@H]2N=C1
Barrier: 169 kJ/mol
Reaction energy: 54 kJ/mol

Reactant: SCc1cccs1.c1ccncc1
Product: C1=CCC(SCc2cccs2)N=C1
Barrier: 241 kJ/mol
Reaction energy: 32 kJ/mol

Reactant: SCc1cccs1.c1ccncc1
Product: C1=CN(SCc2cccs2)C=CC1
Barrier: 279 kJ/mol
Reaction energy: 69 kJ/mol

Reactant: CCCS.c1cc[nH]c1
Product: CCCSC1C=CCN1
Barrier: 167 kJ/mol
Reaction energy: 19 kJ/mol

Reactant: CCCS.c1cc[nH]c1
Product: CCCSC1CC=CN1
Barrier: 201 kJ/mol
Reaction energy: 6 kJ/mol

Reactant: CCCS.c1cc[nH]c1
Product: CC[C@@H](S)[C@H]1C=CCN1
Barrier: 281 kJ/mol
Reaction energy: 15 kJ/mol

Reactant: SCc1ccncc1.c1cc[nH]c1
Product: SCC1=C[C@@H]2N=C[C@H]1[C@@H]1C=CN[C@@H]12
Barrier: 164 kJ/mol
Reaction energy: 67 kJ/mol

Reactant: SCc1ccncc1.c1cc[nH]c1
Product: C1=CNC(SCc2ccncc2)C1
Barrier: 191 kJ/mol
Reaction energy: 3 kJ/mol

Reactant: SCc1ccncc1.c1cc[nH]c1
Product: S[C@@H](c1ccncc1)[C@H]1C=CCN1
Barrier: 238 kJ/mol
Reaction energy: 15 kJ/mol

Reactant: SCc1ccncc1.c1cc[nH]c1
Product: SC[C@@H]1C=CN=C[C@H]1[C@H]1C=CN=C1
Barrier: 282 kJ/mol
Reaction energy: 116 kJ/mol

Reactant: FC(F)(F)CS.c1cc[nH]c1
Product: FC(F)(F)CSC1C=CCN1
Barrier: 145 kJ/mol
Reaction energy: 13 kJ/mol

Reactant: FC(F)(F)CS.c1cc[nH]c1
Product: FC(F)(F)CSC1C=CNC1
Barrier: 170 kJ/mol
Reaction energy: 7 kJ/mol

Reactant: FC(F)(F)CS.c1cc[nH]c1
Product: FC(F)(F)CSC1CC=CN1
Barrier: 175 kJ/mol
Reaction energy: 6 kJ/mol

Reactant: FC(F)(F)CS.c1cc[nH]c1
Product: FC(F)(F)[C@@H](S)[C@H]1C=CCN1
Barrier: 247 kJ/mol
Reaction energy: 14 kJ/mol

Reactant: FC(F)(F)CS.c1cc[nH]c1
Product: FC(F)(F)[C@@H](S)[C@@H]1C=CCN1
Barrier: 248 kJ/mol
Reaction energy: 20 kJ/mol

Reactant: C=CCS.c1cc[nH]c1
Product: SC[C@@H]1C[C@@H]2C=C[C@H]1N2
Barrier: 130 kJ/mol
Reaction energy: -22 kJ/mol

Reactant: C=CCS.c1cc[nH]c1
Product: S/C=C\CC1C=CNC1
Barrier: 198 kJ/mol
Reaction energy: 4 kJ/mol

Reactant: C=CCS.c1cc[nH]c1
Product: SCCCC1C=CN=C1
Barrier: 210 kJ/mol
Reaction energy: -27 kJ/mol

Reactant: C=CCS.c1cc[nH]c1
Product: C[C@@H](CS)[C@H]1C=CC=N1
Barrier: 235 kJ/mol
Reaction energy: -53 kJ/mol

Reactant: O=CCS.c1cc[nH]c1
Product: SC[C@@H]1O[C@@H]2C=C[C@H]1N2
Barrier: 110 kJ/mol
Reaction energy: 46 kJ/mol

Reactant: O=CCS.c1cc[nH]c1
Product: O[C@@H](CS)[C@H]1C=CN=C1
Barrier: 157 kJ/mol
Reaction energy: 4 kJ/mol

Reactant: O=CCS.c1cc[nH]c1
Product: O=CCSC1C=CCN1
Barrier: 166 kJ/mol
Reaction energy: 17 kJ/mol

Reactant: O=CCS.c1cc[nH]c1
Product: S/C=C/OC1CC=CN1
Barrier: 174 kJ/mol
Reaction energy: 54 kJ/mol

Reactant: O=CCS.c1cc[nH]c1
Product: O=C(CS)C1C=CCN1
Barrier: 205 kJ/mol
Reaction energy: -5 kJ/mol

Reactant: C#CCCS.c1cc[nH]c1
Product: SCCC1=C[C@@H]2C=C[C@H]1N2
Barrier: 138 kJ/mol
Reaction energy: -19 kJ/mol

Reactant: C#CCCS.c1cc[nH]c1
Product: C#CCCSC1C=CCN1
Barrier: 163 kJ/mol
Reaction energy: 18 kJ/mol

Reactant: C#CCCS.c1cc[nH]c1
Product: C=C(CCS)C1C=CN=C1
Barrier: 216 kJ/mol
Reaction energy: -77 kJ/mol

Reactant: C#CCCS.c1cc[nH]c1
Product: SCCC#CC1C=CCN1
Barrier: 224 kJ/mol
Reaction energy: 19 kJ/mol

Reactant: C#CCCS.c1cc[nH]c1
Product: SCC/C=C/C1C=CN=C1
Barrier: 230 kJ/mol
Reaction energy: -72 kJ/mol

Reactant: C#CCCS.c1cc[nH]c1
Product: C#CC[C@@H](S)[C@H]1C=CCN1
Barrier: 267 kJ/mol
Reaction energy: 19 kJ/mol

Reactant: C#CCCS.c1cc[nH]c1
Product: C#C[C@@H](CS)[C@@H]1C=CCN1
Barrier: 272 kJ/mol
Reaction energy: 19 kJ/mol

Reactant: OCCS.c1cc[nH]c1
Product: OCCSC1C=CCN1
Barrier: 154 kJ/mol
Reaction energy: 19 kJ/mol

Reactant: OCCS.c1cc[nH]c1
Product: OCCSC1CC=CN1
Barrier: 164 kJ/mol
Reaction energy: 7 kJ/mol

Reactant: OCCS.c1cc[nH]c1
Product: SCCOC1C=CCN1
Barrier: 241 kJ/mol
Reaction energy: 40 kJ/mol

Reactant: OCCS.c1cc[nH]c1
Product: OC[C@@H](S)[C@@H]1C=CCN1
Barrier: 264 kJ/mol
Reaction energy: 5 kJ/mol

Reactant: OCCS.c1cc[nH]c1
Product: OC[C@@H](S)[C@H]1C=CCN1
Barrier: 270 kJ/mol
Reaction energy: 18 kJ/mol